CC(C)/C=C/CCl with 7 partners: lowest calculated barriers found (gas phase, no zero-point energy; relative to the pair in contact; products in contact; ±0.6 kcal/mol)

| partner | products | barrier (kcal/mol) | reaction energy (kcal/mol) |
|---|---|---|---|
| hydroxide | CC(C)/C=C/[CH-]Cl.O | 2.6 | -4.4 |
| methoxide | CC(C)/C=C/[CH-]Cl.CO | 2.7 | -1.1 |
| acetylium | CC(=[OH+])C(/C=C\Cl)C(C)C | 15.4 | -17.5 |
| bromide | CC(C)/C=C/CBr.[Cl-] | 19.1 | 6.4 |
| chloride | C=CC(Cl)C(C)C.[Cl-] | 20.6 | -2.5 |
| borohydride | B.C=CCC(C)C.[Cl-] | 20.9 | -11.6 |
| nitronium | CC[CH+]/C=C/CCl.O=[NH+][O-] | 27.2 | -23.1 |